Calculated reaction energies (gas phase, electronic energies; products apart; closed-shell steps only; ±0.6 kcal/mol)

**CC[C@H](N)[C@@H](C)C(C)=N**
* CCC(N)/C(C)=C(/C)N, energy change 3.6 kcal/mol  ([1,3] hydrogen shift)
* C/C=C\CC.CC(=N)N, energy change 13.2 kcal/mol
* CCC(C)=N.CCC=N, energy change 18.1 kcal/mol
* C.CC[C@H](N)[C@@H](C)C#N, energy change 2.9 kcal/mol  (loss of methane)
* CC#N.CCC(N)CC, energy change 6.6 kcal/mol

**CS/C(S)=C\F**
* C[SH+]/C([S-])=C\F, energy change 33.8 kcal/mol  ([1,3] hydrogen shift)
* CSC(=S)CF, energy change -11.8 kcal/mol  ([1,3] hydrogen shift)

**C=C(C)C(C)(F)NC**
* C=C(C)C(=C)NC.F, energy change 14.5 kcal/mol  (loss of hydrogen fluoride)
* C=C(C)/C(C)=N/C.F, energy change 11.7 kcal/mol  (loss of hydrogen fluoride)
* CNC1(F)CC1(C)C, energy change 10.0 kcal/mol
* C/N=C(/C)F.C=CC, energy change 18.5 kcal/mol  (loss of propene)

**CC(=N)N=C=CN**
* C/C(N)=N/[C]C=N, energy change 18.5 kcal/mol  ([1,6] hydrogen shift)
* C/C(N)=N/C#CN, energy change -0.7 kcal/mol  ([1,5] hydrogen shift)
* CC(=N)/N=C/C=N, energy change -16.8 kcal/mol  ([1,3] hydrogen shift)

**C[C@H]1C[C@]2(C)[C@H](C)[C@]12Cl**
* C=C1C[C@H](C)[C@@H](Cl)[C@H]1C, energy change -25.5 kcal/mol
* C=C(C)C(C)/C(Cl)=C/C, energy change -10.8 kcal/mol
* CC[C@@]1(Cl)C(C)=C[C@@H]1C, energy change -7.7 kcal/mol

**C=CC(CSC)C1=COC1**
* C=CC(CSC)C(=C)C=O, energy change -28.5 kcal/mol  (ring opening)
* CSC[C@H]1C2=CO[C@@H]2[C@@H]1C, energy change 23.9 kcal/mol
* C#CC(C=C)CSC.C=O, energy change 19.9 kcal/mol  (retro-[2+2] cycloaddition)